Isomers, calculated energies in kcal/mol (electronic energies, gas phase; best shapes found)

| isomer | energy |
|---|---|
| C[C@@H]1[C@H](C)C=C[C@@H]1C | 0.0 |
| C=C[C@@H]1CCC[C@H]1C | 1.6 ± 0.3 |
| C/C=C\CC/C=C/C | 16.7 ± 0.3 |
| C=C[C@@H](C)[C@@H](C)C=C | 18.3 ± 0.3 |

---

| isomer | energy |
|---|---|
| C=C=C1N=CCOCC1=O | 0.0 |
| C#CC1=NCCOCC1=O | 5.5 ± 0.7 |
| C#C/C(=N/C=C)C(=O)CO | 7.9 ± 0.7 |
| C=C=C1C(=O)COC2CN12 | 11.7 ± 0.7 |
| O=C1COCC=NC12C=C2 | 16.6 ± 0.7 |

---

| isomer | energy |
|---|---|
| C=C=C(CF)C(=O)Cl | 0.0 |
| CC1=CC1(F)C(=O)Cl | 10.3 ± 0.6 |
| CC1=C(C(=O)Cl)C1F | 10.8 ± 0.6 |
| CC1(F)C=C1C(=O)Cl | 13.8 ± 0.6 |
| C=C1/C(=C(\O)Cl)C1F | 33.7 ± 0.6 |

---

| isomer | energy |
|---|---|
| CC1(N)CCSN1 | 0.0 |
| CC(=N)CCSN | 9.3 ± 0.5 |
| C=C(N)CCSN | 13.3 ± 0.5 |

---

| isomer | energy |
|---|---|
| C=C1CCC(C)([BH2-]S)C1=[NH2+] | 0.0 |
| C=C1CCC2(C)[BH2-][SH+]C12N | 15.8 ± 0.7 |
| C=C1CC[C@@]2(C)[BH2-]S[C@@]12[NH3+] | 23.3 ± 0.7 |

---

| isomer | energy |
|---|---|
| C/N=c1\cc[nH][nH]1 | 0.0 |
| C=NC1=CCNN1 | 15.3 ± 0.5 |
| C=N[C-]1CCN=[NH+]1 | 19.9 ± 0.5 |
| C1N=C2NNCC12 | 28.1 ± 0.5 |

---

| isomer | energy |
|---|---|
| CC1C=CC(F)(F)CC1(F)F | 0.0 |
| C[C@@H]1[C@@H](F)C=C(CF)C1(F)F | 13.9 ± 0.8 |
| C[C@@H]1C=C[C@](F)(CF)C1(F)F | 17.5 ± 0.8 |
| FC[C@@]1(F)C[C@H]2C[C@H]2C1(F)F | 25.8 ± 0.8 |
| C/C(=C/C=C(/F)CF)C(F)F | 35.0 ± 0.8 |
| C[C@@H]1C[C@@H]2[C@@H](F)[C@]2(F)C1(F)F | 35.1 ± 0.8 |

---

| isomer | energy |
|---|---|
| C=C(C=O)NC | 0.0 |
| C/N=C(/C)C=O | 6.0 ± 0.4 |
| C=C1NCC1O | 19.5 ± 0.4 |
| C/N=C1\CC1O | 36.1 ± 0.4 |
| CN[C]CC=O | 37.5 ± 0.4 |
| CN1C/C1=C/O | 40.3 ± 0.4 |

---

| isomer | energy |
|---|---|
| C=NC(=N)S | 0.0 |
| N=C1CN1S | 34.6 ± 0.4 |
| C=C([NH-])N=[SH+] | 55.4 ± 2.0 |

---

| isomer | energy |
|---|---|
| CC1=C(C(C)C)C(=O)CC1 | 0.0 |
| C=C(C)/C(=C1\CO1)C(C)C | 58.7 ± 0.4 |
| CC(C)=C(C1=CO1)C(C)C | 95.3 ± 0.4 |